Addition, calculated barrier (electronic energies, gas phase; relative to separate molecules; closed-shell steps only; ±0.6 kcal/mol)

barrier in kcal/mol
- C=C=CC(F)(F)F.[SiH4] → C/C([SiH3])=C\C(F)(F)F: 53
- C=C=CF.c1c[nH]cn1 → C#C[C@H](F)[C@H]1CN=CN1: 39
- C=C=CS.O → OC/C=C/S: 56
- C=C=Cc1cccs1.NO → C=C=CC1=CCC(NO)S1: 61
- C#CC=C=C.Cl → C#C/C=C(/C)Cl: 43
- C=C=CC.CO → C=C(CC)CO: 65
- C=C=CS(C)(=O)=O.NO → C=CC(ON)S(C)(=O)=O: 58
- C=C=COC.c1ccoc1 → C#C[C@H](OC)[C@H]1C=COC1: 46
- CSC(N)C=O.FC(F)=C1CS1 → CS[C@H](N)C(=O)[C@]1(C(F)F)CS1: 48
- C=C=CO.NO → C=CC(O)ON: 44
- C#N.C=C=CC(C)C → [C-]#[N+]C(=C)CC(C)C: 64
- C=C=CC=C.C=CN(C)C → C=CN(C)CC(=C)/C=C\C: 43
- C=C=CC=C.P → C=C=CCCP: 50
- N=NC1=NS1.OC1(Br)NSS1 → OC1(Br)SS[NH+]1N/N=C1\[N-]S1: 32
- C=C=Cc1ccccc1.Cl → C=C=CC1(Cl)C=CC=CC1: 46
- C=C=COC.O=CO → C=CC(OC)OC=O: 22
- C=C=CN(C)C.O=P(O)(O)O → C=CC(OP(=O)(O)O)N(C)C: 7
- C=C=C[N+](=O)[O-].CBC → C=C/C=[N+](/[O-])OB(C)C: 5
- CC(C)=C(F)S.CN/C(O)=C\F → CNC(O)(CF)C(C)(C)C(F)=S: 12
- C=C=CC(N)=O.[SiH4] → C=C/C=C(/N)O[SiH3]: 25
- CC(C)=C(F)S.CN/C(O)=C\F → CN/C(=C\F)OC(F)(S)C(C)C: 49
- C=C=CC(=O)O.CN → C=C(C=C(O)O)NC: 9
- C=C=CC.P → C=C(P)CC: 50
- C=C=CC(F)(F)F.O=P(O)(O)O → OP(O)(O)(O)CC#CC(F)(F)F: 48
- C=C=CC(F)(F)F.c1cc[nH]c1 → C#C[C@H]([C@H]1C=CNC1)C(F)(F)F: 47